Partners for C#C/C=C/C: lowest calculated barriers found (electronic energies, gas phase; relative to separate molecules; closed-shell steps only; ±1.8 kJ/mol)

| partner | products | barrier (kJ/mol) | reaction energy (kJ/mol) |
|---|---|---|---|
| 2-methoxybutadiene | C/C=C/C1=CCC=C(OC)C1 | 112 | -238 |
| hydrogen fluoride | C#CCC(C)F | 197 | -54 |
| water | C=C(O)/C=C/C | 227 | -130 |
| 1,3-butadiene | C#C[C@@H]1CC=CC[C@H]1C | 99 | -173 |
| hydrazine | C#CCC(C)NN | 176 | -82 |